Lowest calculated barriers found (electronic energies, gas phase; closed-shell steps only; ±0.03 eV)

CC1(P)SBCB1NN
* CC(=P)SBCBNN, activation energy 2.09 eV, ΔE +1.08 eV
* C=C(P)SBCBNN, activation energy 2.55 eV, ΔE +1.24 eV
* CC(=P)B(CBS)NN, activation energy 2.69 eV, ΔE +0.61 eV